Calculated reaction energies (gas phase, no zero-point energy; products apart; closed-shell steps only; from a machine-learned potential)

Start: FC1CCCNO1
1. C1=CONCC1.F; reaction energy 19.0 ± 0.5 kcal/mol
2. N=CCCC(O)F; reaction energy -28.6 ± 0.5 kcal/mol
3. NCCCC(=O)F; reaction energy -42.6 ± 0.5 kcal/mol
4. N[C@@H]1CC[C@H](F)O1; reaction energy -39.6 ± 0.5 kcal/mol
5. ONCC/C=C\F; reaction energy 20.1 ± 0.5 kcal/mol
6. ONCC/C=C/F; reaction energy 21.2 ± 0.5 kcal/mol
7. C=CONCCF; reaction energy 27.2 ± 0.5 kcal/mol

Start: N=C(O)S
1. NC(O)=S; reaction energy -14.1 ± 0.3 kcal/mol
2. NC(=O)S; reaction energy -15.1 ± 0.3 kcal/mol
3. N=C=S.O; reaction energy 3.9 ± 0.3 kcal/mol
4. N=C=O.S; reaction energy -0.4 ± 0.3 kcal/mol
5. N#CS.O; reaction energy 12.3 ± 0.3 kcal/mol

Start: C=C(C=O)OCCCC
1. C=CCC.CC(=O)C=O; reaction energy 8.9 ± 0.4 kcal/mol
2. C[C@@H]1CCO[C@@]1(C)C=O; reaction energy -16.1 ± 0.4 kcal/mol
3. CCCCCC(=O)C=O; reaction energy -13.8 ± 0.4 kcal/mol

Start: CC(=O)ONCc1ccc(N)cc1
1. CC(=O)O.N=Cc1ccc(N)cc1; reaction energy -27.3 ± 0.9 kcal/mol

Start: C[C@@H]1[NH2+][BH2-]C[Si@@H]1N
1. C/C=[NH+]\[BH2-]C[SiH2]N; reaction energy 15.9 ± 0.5 kcal/mol
2. BC[SiH](N)C=N.C; reaction energy 40.5 ± 0.5 kcal/mol

Start: CC1=CSCC1(C)S
1. Cc1cscc1C.S; reaction energy 2.1 ± 0.6 kcal/mol
2. C[C@@]12CSC[C@]1(C)S2; reaction energy -1.5 ± 0.6 kcal/mol
3. C/C(C=S)=C(\C)CS; reaction energy 17.7 ± 0.6 kcal/mol
4. CS/C=C(/C)C(C)=S; reaction energy 16.6 ± 0.6 kcal/mol
5. [CH2-][S+]1C=C(C)C1(C)S; reaction energy 62.5 ± 0.6 kcal/mol
6. CC/C(S)=C(/C)C=S; reaction energy 14.8 ± 0.6 kcal/mol

Start: CC1=NN2C[C@@H]2[C@H](OCN)O1
1. CC(=O)/N=N/C/C=C\OCN; reaction energy -1.1 ± 0.8 kcal/mol
2. C=N.CC1=NN2C[C@@H]2[C@H](O)O1; reaction energy 19.4 ± 0.8 kcal/mol
3. CC1=NN=C(C)C(OCN)O1; reaction energy -24.0 ± 0.8 kcal/mol
4. C=C1NN=C(C)OC1OCN; reaction energy -14.9 ± 0.8 kcal/mol
5. CC1N=NCC=C(OCN)O1; reaction energy 2.1 ± 0.8 kcal/mol
6. C=C1N=N[C@H](C)[C@H](OCN)O1; reaction energy -4.6 ± 0.8 kcal/mol

Start: COC1=CC(C#N)C(=O)O1
1. COC(=O)CC(=C=O)C#N; reaction energy -3.2 ± 0.7 kcal/mol
2. COC(=O)/C=C(/C#N)C=O; reaction energy 1.2 ± 0.7 kcal/mol
3. COc1cc(C#N)c(O)o1; reaction energy 6.0 ± 0.7 kcal/mol

Start: CSCC1NN1P(C)F
1. CSC/C(N)=N/P(C)F; reaction energy -50.9 ± 0.6 kcal/mol
2. CS/C=C\NNP(C)F; reaction energy -12.8 ± 0.6 kcal/mol

Start: CC(=O)ONCF
1. CC(=O)O.N=CF; reaction energy -27.2 ± 0.5 kcal/mol
2. C=NOC(C)=O.F; reaction energy 10.4 ± 0.5 kcal/mol
3. C=C(O)ONCF; reaction energy 27.5 ± 0.5 kcal/mol
4. CC(=O)OCNF; reaction energy 11.3 ± 0.5 kcal/mol

Start: C=COC1CO1
1. O=CCCC=O; reaction energy -37.5 ± 0.3 kcal/mol
2. C=COCC=O; reaction energy -16.9 ± 0.2 kcal/mol
3. C=COC(C)=O; reaction energy -42.9 ± 0.2 kcal/mol
4. C1OC[C@H]2O[C@@H]12; reaction energy -12.3 ± 0.2 kcal/mol

Start: CC1C2[O+]([BH-]3C4C(=C=O)C34)C12Br
1. C[C@@H]1[C@H]2C(=O)C3=C[C@@H]3BO[C@@]12Br; reaction energy -92.6 ± 0.8 kcal/mol